Calculated reaction path (gas phase, electronic energies; ±1.4 kJ/mol)

C=CCl.[F-] → C#C.F.[Cl-] (loss of chloride)

Reactant (Å):
C 0.21 -0.50 0.03
C -0.72 0.43 0.08
Cl -2.44 0.09 0.33
H 1.30 -0.21 -0.13
H -0.08 -1.54 0.15
H -0.55 1.49 -0.02
F 2.79 0.24 -0.36

Transition state (Å), 26 kJ/mol above it:
C 0.17 -0.60 0.04
C -0.64 0.38 0.07
Cl -2.80 0.17 0.37
H 1.78 -0.02 -0.21
H -0.03 -1.65 0.15
H -0.68 1.44 -0.00
F 2.70 0.27 -0.35

Product (Å), at -42 kJ/mol:
C 0.31 -1.23 0.07
C -0.53 -0.36 0.11
Cl -2.90 1.85 0.26
H 1.53 0.48 -0.21
H 1.05 -2.00 0.03
H -1.31 0.41 0.16
F 2.37 0.86 -0.35

Bond lengths, start to saddle to product (Å; atoms in order): C1–H4 1.14, 1.72, 2.12; C2–Cl3 1.77, 2.20, 3.24; H4–F7 1.57, 0.98, 0.93